Calculated reaction energies (electronic energies, gas phase; closed-shell steps only; ±0.8 kcal/mol)

reactant: CC1=CNNC[C@@H]1O[C@H](C)N
product: C[C@H](N)O[C@@H](C=N)[C@@H](C)C=N
reaction energy: -8.6 kcal/mol